Loss of acetylene, calculated barrier and reaction energy (electronic energies, gas phase; products apart; closed-shell steps only)

(barrier, reaction energy; eV)
- C=CC/C=C(/O)CC1CC1 → C#C.C=CC(O)CC1CC1: 3.33 ± 0.02, +1.86 ± 0.02
- C=CC/C=C(\O)COC → C#C.C=CC(O)COC: 3.41 ± 0.02, +1.86 ± 0.02
- C=CC(C#CN)(CC)CCl → C#C.CCC(=C=CN)CCl: 2.96 ± 0.03, +1.52 ± 0.03
- C#CC/C=C(\O)Cc1cccs1 → C#C.C=CC(=O)Cc1cccs1: 2.27 ± 0.04, +0.78 ± 0.04